Calculated reaction path (gas phase, electronic energies; from a machine-learned potential, ±2 kJ/mol)

O=C1S[C@@H]2N=CO[C@@]1(Cl)N2 → N=C(Cl)C(=O)S/C=N\C=O

Start (Å)
O -1.930 1.920 -0.875
C -0.945 1.265 -0.720
S 0.200 0.758 -1.982
C 1.170 -0.156 -0.730
N 0.682 -1.517 -0.619
C -0.352 -1.636 0.104
O -1.037 -0.642 0.738
C -0.445 0.666 0.621
Cl -0.974 1.581 2.003
N 0.965 0.618 0.492
H 2.215 -0.154 -1.016
H -0.813 -2.595 0.292
H 1.399 0.170 1.292

Saddle point (Å), 120 kJ/mol above the start
O -1.809 2.165 -0.678
C -0.849 1.465 -0.572
S 0.046 0.704 -1.890
C 1.110 -0.370 -0.846
N 0.769 -1.599 -0.509
C -0.512 -1.837 -0.113
O -1.349 -0.988 0.195
C -0.163 1.180 0.754
Cl -0.963 1.621 2.178
N 0.994 0.673 0.676
H 2.151 -0.205 -1.089
H -0.750 -2.902 -0.030
H 1.459 0.367 1.525

Product (Å), 70 kJ/mol from the start
O -1.720 2.029 -0.624
C -0.735 1.379 -0.449
S 0.061 0.593 -1.850
C 1.091 -0.679 -1.119
N 0.673 -1.724 -0.542
C -0.681 -1.935 -0.266
O -1.332 -1.245 0.480
C -0.026 1.318 0.891
Cl -1.058 1.671 2.230
N 1.212 1.108 0.948
H 2.155 -0.545 -1.269
H -1.074 -2.847 -0.729
H 1.568 1.151 1.900

Bond lengths, start to saddle to product (Å; atoms in order): C4–N10 1.46, 1.85, 2.73; O7–C8 1.44, 2.53, 2.91


C=C/C=N\C#CO → OC1=C=NC=CC1 (ring closure (ring of 6))

Start (Å)
C -0.572 1.082 1.209
C -0.277 -0.093 1.782
C 0.285 -1.277 1.136
N 0.599 -1.484 -0.095
C 0.446 -0.571 -1.060
C 0.396 0.075 -2.080
O 0.260 0.939 -3.062
H -0.413 1.271 0.159
H -0.985 1.881 1.807
H -0.461 -0.213 2.842
H 0.469 -2.122 1.792
H 0.562 0.535 -3.880

Saddle point (Å), 122 kJ/mol above the start
C -0.369 0.880 0.509
C -0.228 -0.200 1.389
C -0.043 -1.540 1.012
N 0.524 -1.871 -0.152
C 0.483 -0.957 -1.089
C 0.422 0.279 -1.341
O 0.038 1.173 -2.252
H -1.204 0.919 -0.174
H -0.062 1.855 0.873
H 0.037 0.009 2.420
H -0.048 -2.316 1.766
H 0.759 1.789 -2.412

Product (Å), -14 kJ/mol from the start
C 0.139 0.891 0.274
C -0.232 -0.226 1.244
C 0.048 -1.512 0.977
N 0.915 -1.762 -0.134
C 0.692 -0.944 -1.066
C 0.169 0.288 -1.107
O -0.540 0.797 -2.150
H -0.644 1.652 0.274
H 1.062 1.381 0.597
H -0.700 0.041 2.180
H -0.178 -2.335 1.633
H -0.419 1.749 -2.174

Bond lengths, start to saddle to product (Å; atoms in order): C1–C6 3.57, 2.10, 1.51


CC1(O)CNCCO1 → CC(=O)CNCCO

Start (Å)
C -1.804 1.259 -0.269
C -0.640 0.417 0.203
O -0.559 0.416 1.616
C 0.707 0.923 -0.289
N 1.824 0.102 0.171
C 1.463 -1.316 0.297
C 0.299 -1.627 -0.616
O -0.876 -0.899 -0.264
H -2.736 0.808 0.067
H -1.729 2.264 0.140
H -1.821 1.308 -1.356
H -1.349 -0.025 1.940
H 0.851 1.945 0.054
H 0.679 0.942 -1.380
H 2.113 0.442 1.076
H 1.175 -1.571 1.320
H 2.310 -1.942 0.011
H 0.569 -1.402 -1.652
H 0.033 -2.679 -0.554

Saddle point (Å), 174 kJ/mol above the start
C -1.759 1.427 -0.404
C -0.646 0.723 0.317
O -0.749 0.578 1.623
C 0.751 0.930 -0.244
N 1.757 0.098 0.388
C 1.458 -1.341 0.342
C 0.190 -1.669 -0.425
O -0.937 -0.941 0.067
H -2.714 1.050 -0.053
H -1.694 2.488 -0.162
H -1.684 1.307 -1.484
H -0.911 -0.649 1.198
H 1.007 1.977 -0.074
H 0.751 0.778 -1.325
H 1.798 0.377 1.357
H 1.357 -1.729 1.358
H 2.280 -1.884 -0.132
H 0.291 -1.426 -1.483
H -0.037 -2.730 -0.346

Product (Å), 15 kJ/mol from the start
C -1.821 1.758 0.163
C -0.575 1.128 0.722
O -0.498 0.740 1.868
C 0.596 1.005 -0.239
N 1.668 0.118 0.160
C 1.287 -1.271 0.411
C 0.535 -1.899 -0.743
O -0.836 -1.506 -0.796
H -2.506 2.010 0.967
H -1.575 2.646 -0.418
H -2.291 1.045 -0.515
H -1.259 -1.823 0.004
H 1.008 2.011 -0.368
H 0.205 0.710 -1.212
H 2.097 0.484 0.999
H 0.679 -1.386 1.318
H 2.211 -1.831 0.562
H 0.972 -1.592 -1.692
H 0.610 -2.986 -0.673

Changing bonds at start, saddle and product (Å; atoms numbered as listed): C2–O8 1.42, 1.71, 3.05; O3–H12 0.96, 1.31, 3.26; O8–H12 2.42, 1.17, 0.96